Easiest reactions found, calculated (electronic energies, gas phase; products apart; closed-shell steps only; ±1.8 kJ/mol)

Reactant: N#C/C=C/C=N
Product: N#CC1C=CN1
Reaction energy: +97 kJ/mol
Barrier: 235 kJ/mol

Reactant: N#C/C=C/C=N
Product: N=C=CC1C=N1
Reaction energy: +214 kJ/mol
Barrier: 406 kJ/mol

Reactant: N#C/C=C/C=N
Product: N=C=CC=C=N
Reaction energy: +139 kJ/mol
Barrier: 458 kJ/mol

Reactant: N#C/C=C/C=N
Product: C#N.C=CC#N
Reaction energy: +51 kJ/mol
Barrier: 458 kJ/mol